Calculated reaction energies (gas phase, no zero-point energy; products apart; closed-shell steps only; machine-learned potential, ±3 kJ/mol)

{"reactant": "CCCCC#CC(C)F", "reactions_kj_mol": [{"product": "C=C=CC(C)F.C=CC", "reaction_energy": 100, "type": "loss of propene"}, {"product": "C=CC#CCCCC.F", "reaction_energy": 49, "type": "loss of hydrogen fluoride"}, {"product": "CCCCC(C)=C=CF", "reaction_energy": 15, "type": "[1,3] shift of a group"}]}
{"reactant": "CC/C(O)=C(C)/C(F)=N/C", "reactions_kj_mol": [{"product": "CCC(=O)/C(C)=C(/F)NC", "reaction_energy": -2, "type": "[1,5] hydrogen shift"}, {"product": "CCC(=O)C(C)=C=NC.F", "reaction_energy": 93, "type": "loss of hydrogen fluoride"}]}
{"reactant": "O=C(OCCS)C1CO1", "reactions_kj_mol": [{"product": "C=CS.O=C(O)C1CO1", "reaction_energy": 64}, {"product": "C=S.COC(=O)C1CO1", "reaction_energy": 119}]}